Loss of formaldehyde, calculated barrier and reaction energy (electronic energies, gas phase; products apart; closed-shell steps only)

(barrier, reaction energy; kcal/mol)
CC(Br)C#CSCO → C=O.CC(Br)C=C=S: 31.2 ± 0.6, 5.8 ± 0.6
C/C=C(/C)CCO → C=C(C)CC.C=O: 45.8 ± 0.3, 20.3 ± 0.3
CC(Br)C#CSCO → C=O.CC(Br)C#CS: 47.3 ± 0.6, 20.9 ± 0.6
COC(CN)(OCO)N(C)C → C=O.COC(O)(CN)N(C)C: 47.4 ± 0.8, 9.7 ± 0.8
CO[C@H]1C[C@@H](C)C1=C=O → C=O.CC1CC=C1C=O: 52.5 ± 0.4, 11.4 ± 0.4
CON(C(=O)CO)C(O)F → C=O.OC/C(O)=N/C(O)F: 57.3 ± 0.7, -14.0 ± 0.7
C[C@]1(C=O)CCNC[C@H]1F → C=C1CCNCC1F.C=O: 78.8 ± 0.7, 31.1 ± 0.7
C1O[C@H]2CC[C@H](C2)O1 → C=CCCC=O.C=O: 79.1 ± 0.4, 32.6 ± 0.4
CCC=C=C(C=O)CC → C/C=C/C#CCC.C=O: 83.0 ± 0.4, 32.3 ± 0.4
CC(C)/C(Cl)=C/CO → C=C(Cl)C(C)C.C=O: 89.9 ± 0.6, 19.4 ± 0.6